Calculated reactions (electronic energies, gas phase; closed-shell steps only)

O=C1CCC=NC1

| product | barrier (kJ/mol) |
|---|---|
| [O-]C1=C[NH+]=CCC1 | 272 ± 2 |
| OC1=CN=CCC1 | 280 ± 2 |
| OC1=CCC=NC1 | 286 ± 2 |
| OC12CC=CN1C2 | 303 ± 2 |
| C1=N[C@H]2O[C@H]2CC1 | 305 ± 9 |
| C=C/C=N\CC=O | 332 ± 2 |